Substituent effects on [R]c1ccccn1 with hydroxyborane (addition), computed (gas phase, no zero-point energy; relative to separate molecules; lowest routes found; ±0.8 kcal/mol)

R = aminomethyl: BO.NCc1ccccn1 → NCC1=CCC=CN1BO

R,barrier / kcal/mol,reaction energy / kcal/mol
isopropyl,43,-25
oxiranyl,41,-26
ethyl,43,-26
aminomethyl,40,-30
trifluoromethyl,44,-27
trifluoromethoxy,46,-23
methoxymethyl,43,-28
bromo,44,-25
chloromethyl,42,-28